Addition, calculated reaction energy (electronic energies, gas phase; relative to separate molecules; closed-shell steps only)

(reaction energy; kJ/mol)
COC(C)=O.O=CO | COC(C)(O)OC=O | 15 ± 1
C=P(C)(C)C.CC(=O)OCCF | C=C(OCCF)OP(C)(C)(C)C | -5 ± 4
C#CCCC(=O)OC.O=CO | C#CCCC(O)(OC)OC=O | 15 ± 2
C=CO.CC(=O)OCC(N)=O | CC(O)(CC=O)OCC(N)=O | -38 ± 3
C=CC(O)PS.OC1=CN=CC1 | C=C[C@@H](O)P(S)[C@@]1(O)C=NCC1 | -104 ± 4
C#CCCOC(C)=O.C=P | C=P/C=C/CCOC(C)=O | -179 ± 3
COC(C)=O.F | COC(C)(O)F | 7 ± 2
C=P.CC(=O)OCC1CCC1 | C=C(OCC1CCC1)OPC | -32 ± 3
C=CCCC(=O)OC.O=[O+][O-] | COC(=O)CC/C=C/OOO | -185 ± 2
BO.CC(=O)OCO | BOC(C)(O)OCO | 23 ± 2
C=COC.CC(=O)OCB(O)O | COC(C)OB(O)COC(C)=O | -77 ± 4
Br.CC(=O)OCc1ccc(F)cc1 | CC(=O)OC[C@]1(Br)C=C[C@H](F)C=C1 | 58 ± 4
C=CC=C.CC(=O)OCS | C=CC(C)SCOC(C)=O | -86 ± 3
C#[N+][O-].CC(=O)OCCl | O=C(C/C=N\O)OCCl | -127 ± 3
CC(=O)O.CC(=O)OCN(C)C | C=C(O)OC(C)(O)OCN(C)C | 122 ± 4
C=CC=C.CC(=O)OCS | C/C=C\CC(S)OC(C)=O | -96 ± 3
CC#CSCN.CC1=CC=NC1 | CC#CSCNC1(C)CC=NC1 | -36 ± 4
COC(=O)C[SiH3].c1cc[nH]c1 | COC(O)(C[SiH3])n1cccc1 | 11 ± 3
CC(=O)OCOC(F)(F)F.c1cc[nH]c1 | O=C(CC1C=CCN1)OCOC(F)(F)F | 30 ± 4
C=C/C=C/NC.O=C1OC12CC2 | CNC/C=C\C[C@@H]1C[C@]12OC2=O | -61 ± 4
COC(=O)COC(C)=O.P | COC(=O)COC(C)OP | 1 ± 3
CP(C)C.CSCOC(C)=O | CSCOC(C)(O)CP(C)C | 16 ± 3
CO.COC(=O)CC(C)C | COC(O)(CO)CC(C)C | 17 ± 2
CC[C@@H]1C[C@@H]1S.N#CC(Br)Br | N=C(CC[C@@H]1C[C@@H]1S)C(Br)Br | -65 ± 3
C#N.COC(=O)CCC(C)=O | COC(=O)C(C=N)CC(C)=O | -34 ± 3